Easiest reactions found, calculated (gas phase, electronic energies; products apart; closed-shell steps only; machine-learned potential)

reaction, barrier, reaction energy (eV)
C#CPCOC>>C#CP=C.CO,2.06 ± 0.02,+0.51 ± 0.02
C#CPCOC>>COCP1C=C1,2.37 ± 0.09,+0.15 ± 0.02
C#CPCOC>>CO/C=C1\CP1,2.82 ± 0.02,-0.43 ± 0.02
C#CPCOC>>C1#[PH]COCC1,3.26 ± 0.09,+1.18 ± 0.02
CNO[C@H](C)[C@@H](C)O>>C=N.C[C@@H](O)[C@@H](C)O,2.55 ± 0.02,-0.75 ± 0.02
CNO[C@H](C)[C@@H](C)O>>C=CC(C)O.CNO,3.22 ± 0.02,+0.94 ± 0.02
CNO[C@H](C)[C@@H](C)O>>C/C=C(\C)ONC.O,3.36 ± 0.02,+0.58 ± 0.02
C=COC1=CC(O)C1>>C=COC(=C)/C=C/O,1.17 ± 0.02,-0.45 ± 0.01
C=COC1=CC(O)C1>>C=COC(=C)/C=C\O,1.76 ± 0.02,-0.58 ± 0.01
C=COC1=CC(O)C1>>C=COC(=C)CC=O,3.05 ± 0.02,-0.62 ± 0.01
C=COC1=CC(O)C1>>C=CO/C(C)=C/C=O,3.38 ± 0.01,-0.89 ± 0.01
CN[C@]1(C)C[C@H](O)[C@H]1F>>C/N=C(\C)[C@H](F)[C@H](C)O,2.86 ± 0.09,-0.46 ± 0.03
CN[C@]1(C)C[C@H](O)[C@H]1F>>CNC(C)(C)C(F)C=O,3.46 ± 0.03,-0.37 ± 0.03
CN[C@]1(C)C[C@H](O)[C@H]1F>>CNC(C)(CF)CC=O,3.59 ± 0.03,-0.35 ± 0.03
CN[C@]1(C)C[C@H](O)[C@H]1F>>C/N=C(/C)[C@H](F)[C@H](C)O,3.83 ± 0.03,-0.37 ± 0.03